Computed reactions, easiest found (electronic energies, gas phase; products apart; from a machine-learned potential)

reaction, barrier, reaction energy (kJ/mol)
CC(=S)CCCO>>CC1(S)CCCO1  110 ± 2  -39 ± 2
CC(=S)CCCO>>C=C(C)S.C=CO  232 ± 2  100 ± 2
CC(=S)CCCO>>C/C(S)=C\CCO  250 ± 2  16 ± 2
CC(=S)CCCO>>C=C(S)CCCO  252 ± 2  21 ± 2
CC(=S)CCCO>>CC1CCCOS1  292 ± 2  -1 ± 2
CC(=S)CCCO>>C=CCC(C)=S.O  301 ± 2  52 ± 2
CC(=S)CCCO>>C[C@@]1(S)C[C@H]1CO  306 ± 9  47 ± 2
CC(=S)CCCO>>C=O.CCC(C)=S  394 ± 2  76 ± 2
C=C(C)C1=C(CC)OCC1=O>>C/C=C1/OCC(=O)C1=C(C)C  186 ± 2  46 ± 2
C=C(C)C1=C(CC)OCC1=O>>CC(C)=C1C(=O)COC12CC2  260 ± 9  98 ± 2
C=C/C(C)=C(\F)P>>C=C[C@@]1(C)P[C@H]1F  199 ± 2  10 ± 2
C=C/C(C)=C(\F)P>>C/C=C(/C)C(F)=P  224 ± 2  -8 ± 2
C=C/C(C)=C(\F)P>>C=CC(C)=C=P.F  242 ± 2  66 ± 2
C=C/C(C)=C(\F)P>>C/C=C(\C)C(F)=P  281 ± 2  -19 ± 2
NC1=CC1CCO>>C=CC(=C)N.C=O  151 ± 2  -57 ± 2
NC1=CC1CCO>>N[C@@]12C[C@@H]1CCO2  174 ± 2  -138 ± 2
NC1=CC1CCO>>C=CC1C=C1N.O  301 ± 2  44 ± 2
NC1=CC1CCO>>N=C=CCCCO  319 ± 2  -101 ± 2
NC1=CC1CCO>>N=C/C=C/CCO  319 ± 2  -139 ± 2
NC1=CC1CCO>>C=O.CC1C=C1N  369 ± 2  82 ± 2